Partners for OC[SiH2]Cl: lowest calculated barriers found (electronic energies, gas phase; reactants and products apart; closed-shell steps only; ±2 kJ/mol)

| partner | products | barrier (kJ/mol) | reaction energy (kJ/mol) |
|---|---|---|---|
| cyclopentadiene | OC[Si@H](Cl)[C@H]1C=CCC1 | 109 | -122 |
| 1,3-butadiene | C/C=C\C[SiH](Cl)CO | 125 | -139 |
| 1-methoxybutadiene | COC/C=C\C[SiH](Cl)CO | 120 | -106 |
| hydroxylamine | Cl.OC[SiH2]NO | 62 | 64 |
| pyrrole | OC[Si@H](Cl)[C@@H]1C=CCN1 | 151 | -4 |
| pyridine | OC[Si@H](Cl)[C@H]1C=CCN=C1 | 164 | -2 |
| formic acid | OCO[SiH](Cl)CO | 120 | -131 |
| vinyl alcohol | OCC[SiH](Cl)CO | 174 | -128 |
| trimethylamine | C[N+](C)(C)[SiH](Cl)[CH-]O.[H][H] | 245 | 161 |
| methanol | CO.CO[SiH2]Cl | 166 | -120 |